Computed reactions, easiest found (gas phase, electronic energies; reactants and products apart; closed-shell steps only; from a machine-learned potential)

Reactions of CNC(=C=C=O)C(F)=C=N
- CN/C(C=C=O)=C(\F)C#N: barrier 25.0 ± 0.7 kcal/mol, ΔE -29.7 ± 0.7 kcal/mol
- C/N=C1\C(=C=O)C(=N)C1F: barrier 68.3 ± 0.7 kcal/mol, ΔE -14.1 ± 0.7 kcal/mol
Reactions of C=C(N)CN(C)N(C)C
- C=C(C)N.C=NN(C)C: barrier 58.5 ± 0.7 kcal/mol, ΔE 8.7 ± 0.6 kcal/mol
- CC(=N)CN(C)N(C)C: barrier 68.1 ± 0.6 kcal/mol, ΔE -2.3 ± 0.6 kcal/mol
- C=C(N)CNC.C=NC: barrier 79.5 ± 0.7 kcal/mol, ΔE -3.0 ± 0.6 kcal/mol
- CN(C)N1CC(C)(N)C1: barrier 85.5 ± 0.7 kcal/mol, ΔE 3.4 ± 0.6 kcal/mol
Reactions of CCC(CC=O)OCN
- C=N.CCC(O)CC=O: barrier 56.5 ± 0.6 kcal/mol, ΔE 14.9 ± 0.6 kcal/mol
- C/C=C\OCN.C=CO: barrier 59.8 ± 0.7 kcal/mol, ΔE 29.9 ± 0.6 kcal/mol
- CCC(=O)CC=O.CN: barrier 66.5 ± 0.7 kcal/mol, ΔE 5.9 ± 0.6 kcal/mol
- CCC(/C=C/O)OCN: barrier 69.0 ± 0.6 kcal/mol, ΔE 8.2 ± 0.6 kcal/mol
- C/C=C/CC=O.NCO: barrier 72.5 ± 0.6 kcal/mol, ΔE 15.7 ± 0.6 kcal/mol
- NCO[C@H]1CC[C@@H](O)C1: barrier 78.3 ± 0.6 kcal/mol, ΔE -8.2 ± 0.6 kcal/mol
- CC[C@H]1C[C@H](O)[C@@H](N)O1: barrier 79.5 ± 0.6 kcal/mol, ΔE -12.5 ± 0.6 kcal/mol
Reactions of C=CC=C=C(F)OC
- CO/C(F)=C1\C=CC1: barrier 39.3 ± 0.6 kcal/mol, ΔE -4.3 ± 0.6 kcal/mol
- C=CCC#CF.C=O: barrier 63.5 ± 0.6 kcal/mol, ΔE 32.7 ± 0.6 kcal/mol
- COC#C/C=C\CF: barrier 64.6 ± 0.6 kcal/mol, ΔE 9.8 ± 0.6 kcal/mol
- CCC1C=C1C(=O)F: barrier 81.0 ± 0.6 kcal/mol, ΔE -15.2 ± 0.6 kcal/mol
Reactions of C=C(N)C(C)F.C=C/C(N)=C/C
- C[C@H]1C(N)=CCC[C@]1(N)[C@H](C)F: barrier 27.9 ± 0.9 kcal/mol, ΔE -37.1 ± 0.8 kcal/mol
Reactions of FC1CON=CO1
- N=COC(F)C=O: barrier 58.3 ± 2.1 kcal/mol, ΔE -25.5 ± 0.5 kcal/mol
- C=CF.O=CN=O: barrier 67.0 ± 0.6 kcal/mol, ΔE 44.4 ± 2.1 kcal/mol
- C1=CON=CO1.F: barrier 70.7 ± 0.5 kcal/mol, ΔE 20.9 ± 0.5 kcal/mol
- FC1CON[C]O1: barrier 71.3 ± 0.5 kcal/mol, ΔE 32.5 ± 0.5 kcal/mol
- FCC1OC=NO1: barrier 73.3 ± 0.6 kcal/mol, ΔE 0.5 ± 0.5 kcal/mol
- [C-]#[N+]OCC(O)F: barrier 80.0 ± 0.5 kcal/mol, ΔE 35.4 ± 0.5 kcal/mol
- C=NOCC(=O)F: barrier 88.4 ± 0.5 kcal/mol, ΔE -6.2 ± 0.5 kcal/mol
- N=C1OCC(F)O1: barrier 94.7 ± 0.6 kcal/mol, ΔE -42.5 ± 0.5 kcal/mol
Reactions of CO[C@]1(O)C[C@@H]([SiH3])ON1
- COC(=O)CC([SiH3])ON: barrier 38.9 ± 0.6 kcal/mol, ΔE -8.1 ± 0.6 kcal/mol
- C=C[SiH3].CO/C(O)=[NH+]/[O-]: barrier 42.5 ± 0.7 kcal/mol, ΔE 30.1 ± 0.7 kcal/mol
- CO.O=C1CC([SiH3])ON1: barrier 43.0 ± 0.6 kcal/mol, ΔE 6.6 ± 0.6 kcal/mol
- CO.OC1=NOC([SiH3])C1: barrier 52.9 ± 0.6 kcal/mol, ΔE 10.2 ± 0.6 kcal/mol
- COC1=NOC([SiH3])C1.O: barrier 55.2 ± 0.7 kcal/mol, ΔE 4.3 ± 0.6 kcal/mol
Reactions of CC(F)(P)CCl.CCCBO
- CCCB(O)PC(C)(F)CCl.[H][H]: barrier 54.3 ± 0.8 kcal/mol, ΔE -0.6 ± 0.8 kcal/mol
- CC(C)(F)P.CCCB(O)Cl: barrier 67.3 ± 0.8 kcal/mol, ΔE -40.3 ± 0.8 kcal/mol